Loss of nitrogen, calculated reaction energy and barrier (electronic energies, gas phase; products apart; ±0.5 kcal/mol)

(reaction energy, barrier; kcal/mol)
N=NCC(=S)ON → N#N.NOC1CS1: -40, 38
N=NC1=NC1=O → N#N.OC1=C=N1: -24, 46
N=NCC(=S)ON → C=C(S)ON.N#N: -41, 10
N=NC1=NC1=O → N#N.[O-]C1=C=[NH+]1: -24, 14